Isomers, calculated energies in kJ/mol (gas phase, electronic energies; best shapes found; ±3 kJ/mol)

C[C@]1(C#N)C[C@@H](N)O/C1=C/F  0
CC(C#N)(CC=N)C(=O)CF  2
CC(C#N)(/C=C/N)C(=O)CF  4
CC(C#N)(/C=C/N)/C(O)=C\F  64
C[C@]1(C(=O)CF)C(=N)[C@@H]1C=N  146
C[C@]1(C(=O)CF)C(=N)[C@H]1C=N  146

---

PC1CCCCC1=S  0
PC1CCCC=C1S  13
PCCCCC=C=S  112

---

CP(C)C1C=CCC=C1  0
CP(C)C1=C[C@H]2C[C@H]2C1  43
CP(C)[C@H]1[C@H]2C=CC[C@H]21  53

---

CC/C=N/C(CS)=C(\C)N  0
CC/C=N/[C@]1([C@H](C)N)CS1  8
C=C(N)/C(CS)=N\CCC  22